Computed reactions, easiest found (gas phase, no zero-point energy; relative to separate molecules; products apart, ions in contact; machine-learned potential)

O=C1CN2NC1CS2
1. O=C1CN=[NH+]C1C[S-]; barrier 1.71 ± 0.09 eV, reaction energy +1.17 ± 0.02 eV
2. O=C1C=NNC1CS; barrier 1.73 ± 0.03 eV, reaction energy -0.47 ± 0.02 eV
3. C=C(N)C(=O)CN=S; barrier 3.47 ± 0.02 eV, reaction energy +0.56 ± 0.09 eV
4. O[C@@]12CN3SC[C@@H]1N32; barrier 3.66 ± 0.02 eV, reaction energy +1.44 ± 0.02 eV
5. OC1=C2CSN(C1)N2; barrier 3.70 ± 0.02 eV, reaction energy +2.24 ± 0.02 eV
6. O=CCN1N=CCS1; barrier 4.09 ± 0.09 eV, reaction energy +0.40 ± 0.03 eV

CC(Cl)(Br)BO.O/N=C(\Cl)N=S
1. CC(Cl)(Br)BN(SO)/C(Cl)=N/O; barrier 0.79 ± 0.09 eV, reaction energy -0.54 ± 0.09 eV
2. CC(Cl)(Br)BOSN/C(Cl)=N/O; barrier 1.59 ± 0.09 eV, reaction energy -0.81 ± 0.09 eV

C[C@@H](N=O)[C@@](C)(N)O
1. C/C=N/O.CC(N)=O; barrier 0.95 ± 0.02 eV, reaction energy -0.70 ± 0.02 eV
2. C/C=N/O.CC(=N)O; barrier 1.09 ± 0.02 eV, reaction energy -0.24 ± 0.02 eV
3. C/C=[NH+]\[O-].CC(N)=O; barrier 1.26 ± 0.02 eV, reaction energy -0.27 ± 0.02 eV
4. CC(=O)C(C)N=O.N; barrier 1.91 ± 0.02 eV, reaction energy +0.43 ± 0.02 eV
5. CC(=N)C(C)N=O.O; barrier 2.39 ± 0.02 eV, reaction energy +0.61 ± 0.02 eV

OCCNCCl
1. C=[NH+]CCO.[Cl-]; barrier 1.03 ± 0.02 eV, reaction energy +0.53 ± 0.02 eV
2. C=NCCO.Cl; barrier 1.31 ± 0.02 eV, reaction energy +0.79 ± 0.02 eV
3. C=CNCCl.O; barrier 3.18 ± 0.02 eV, reaction energy +0.44 ± 0.02 eV
4. C=CO.NCCl; barrier 3.48 ± 0.02 eV, reaction energy +0.69 ± 0.02 eV
5. O[CH-]C[NH2+]CCl; barrier 3.52 ± 0.02 eV, reaction energy +3.38 ± 0.02 eV
6. O=CCNCCl.[H][H]; barrier 4.33 ± 0.02 eV, reaction energy +1.22 ± 0.02 eV
7. C=O.CNCCl; barrier 4.55 ± 0.02 eV, reaction energy +0.91 ± 0.02 eV